Calculated reactions, lowest barriers found (electronic energies, gas phase; reactants and products apart; closed-shell steps only)

Start: CC(=O)OC[Si](C)(C)C

| product | barrier (kcal/mol) | reaction energy (kcal/mol) | kind |
|---|---|---|---|
| CC1(C)OC[Si](C)(C)O1 | 66.7 ± 0.7 | -13.6 ± 0.6 |  |
| C=C(O)OC[Si](C)(C)C | 73.6 ± 0.6 | 25.9 ± 0.6 | [1,3] hydrogen shift |
| C=C=O.C[Si](C)(C)CO | 76.5 ± 0.6 | 42.0 ± 0.6 | loss of ketene |
| CC1(O)C[Si](C)(C)CO1 | 81.8 ± 0.6 | 9.6 ± 0.6 |  |
| C[C@@]1(O)O[C@H]1[Si](C)(C)C | 84.0 ± 0.6 | 28.6 ± 0.6 |  |
| CC(C)=O.C[Si]1(C)CO1 | 88.7 ± 0.7 | 29.4 ± 0.6 | loss of acetone |
| C=[Si](C)C.COC(C)=O | 92.9 ± 0.6 | 50.5 ± 0.6 |  |

Start: C=CC1(F)[BH2-][SH+]1.O=CONCO

| product | barrier (kcal/mol) | reaction energy (kcal/mol) | kind |
|---|---|---|---|
| BOC=O.OCNC/C=C(\F)S | 31.1 ± 2.2 | -52.9 ± 0.8 |  |

Start: C[C@@]12CCO[C@@](F)(SS1)C2=O

| product | barrier (kcal/mol) | reaction energy (kcal/mol) | kind |
|---|---|---|---|
| CC1(C(=O)C(=O)F)CCSS1 | 59.4 ± 0.8 | -12.6 ± 0.8 |  |
| C=COC1(F)SSC(C)=C1O | 71.1 ± 0.8 | 21.3 ± 0.8 |  |
| CC1(CC=O)SSC(F)=C1O | 74.8 ± 0.8 | 15.7 ± 0.8 |  |
| C[C@@H]1C(=O)[C@@]2(F)OC[C@@H]1SS2 | 78.1 ± 0.8 | 2.5 ± 0.8 |  |
| C=C[C@]1(C)SS[C@@](O)(F)C1=O | 78.8 ± 0.8 | 5.0 ± 0.8 |  |